Calculated reactions, lowest barriers found (electronic energies, gas phase; relative to separate molecules; products apart, ions in contact; closed-shell steps only; machine-learned potential)

reaction, barrier, reaction energy (kcal/mol)
C=C(OC)/C(F)=C/N>>COC1=C(F)C(N)C1  39.4 ± 0.6  14.0 ± 0.6
C=C(OC)/C(F)=C/N>>C=C=C(F)CN.C=O  72.1 ± 0.6  37.1 ± 0.6
C=C(OC)/C(F)=C/N>>C#C/C(F)=C/N.CO  82.6 ± 0.6  36.6 ± 0.6
NC(F)=C=C1NCCCO1>>F.NC#CC1=NCCCO1  13.9 ± 0.7  5.7 ± 0.7
NC(F)=C=C1NCCCO1>>N/C(F)=C\C1=NCCCO1  30.0 ± 0.7  -39.1 ± 0.7
NC(F)=C=C1NCCCO1>>N/C(F)=C/C1=NCCCO1  30.2 ± 0.7  -30.4 ± 0.7
NC(F)=C=C1NCCCO1>>F.N=C=C=C1NCCCO1  35.6 ± 0.7  9.2 ± 0.7
NC(F)=C=C1NCCCO1>>C=CCNC(=O)/C=C(\N)F  62.3 ± 0.7  -42.0 ± 0.7
NC(F)=C=C1NCCCO1>>C=CCNC(=O)/C=C(/N)F  63.5 ± 0.7  -33.6 ± 0.7
CBC1=C(F)NC1>>C=C(BC)C(=N)F  26.4 ± 0.5  -16.5 ± 0.5
CBC1=C(F)NC1>>CBC1CN=C1F  70.3 ± 0.5  -1.2 ± 0.5
C[C@H](N)[C@@H](C)N(C)N>>C=CC(C)N(C)N.N  74.8 ± 0.6  15.4 ± 0.6
CC1CN[SiH2]1.CCN1CCO1>>CCNCCO[Si@H]1NC[C@H]1C  20.5 ± 0.8  -101.2 ± 0.8
CC1CN[SiH2]1.CCN1CCO1>>CCN1OCCNCC(C)[SiH2]1  62.9 ± 0.8  -37.1 ± 0.8
CC(Cl)C(C)(C)ON>>CC(ON)C(C)(C)Cl  54.7 ± 0.6  0.8 ± 0.6
CC(Cl)C(C)(C)ON>>C=CC(C)(C)ON.Cl  57.2 ± 0.6  21.9 ± 0.6
CC(Cl)C(C)(C)ON>>CC(C)C(C)(Cl)ON  62.3 ± 0.6  -1.1 ± 0.6
CC(Cl)C(C)(C)ON>>C=C(C)C(C)Cl.NO  64.4 ± 0.6  19.5 ± 0.6
CC(Cl)C(C)(C)ON>>CC(=O)C(C)(C)Cl.N  66.5 ± 2.1  -34.6 ± 0.6
CO[C@H]1OCNC[C@@H]1C>>C=NC[C@H](C)[C@H](O)OC  58.9 ± 0.6  10.2 ± 0.6
CO[C@H]1OCNC[C@@H]1C>>C=NCOC(CC)OC  86.2 ± 2.1  19.3 ± 0.6
C=C1SC=C1N.O=C1CNC1S>>NC1=C2CO[C@]3(CN[C@H]3S)[C@@H]1S2  28.6 ± 0.8  15.4 ± 0.9
C=C1SC=C1N.O=C1CNC1S>>C=C1SCC1=[NH2+].[O-]C1=CNC1S  36.6 ± 2.2  26.2 ± 2.2
C=C1SC=C1N.O=C1CNC1S>>NC1=C2C[C@]3(CN[C@@H]3S)O[C@@H]1S2  37.6 ± 0.8  18.3 ± 0.8
C=C1SC=C1N.O=C1CNC1S>>NC1=C2C[C@]3(CN[C@@H]3S)O[C@H]1S2  40.3 ± 0.8  21.2 ± 0.8